Isomers, calculated energies in kJ/mol (gas phase, no zero-point energy; best shapes found; machine-learned potential, ±3 kJ/mol)

N=C=C1N=CCCC1O < CC/C=N\C(=C=N)C=O < O[C@@H]1CCC=N[C@]12C=N2 < N=C1C2=N[C@@H]1CC[C@@H]2O
0, 43, 57, 168

NSN[C@@]1(F)O[C@@H](O)[C@H]1O < NS[C@@]1(F)NO[C@@H](O)[C@H]1O < NS[C@@](F)(NO)[C@H](O)C=O
0, 113, 152